Isomers by computed energy, kcal/mol (gas phase, no zero-point energy; best shapes found; ±0.6 kcal/mol)

| isomer | energy |
|---|---|
| SSC1COC=N1 | 0 |
| OCC1SC=NS1 | 3 |
| SC1COC=NS1 | 9 |
| C1O[C@H]2NS[C@@H]1S2 | 14 |
| CO/C=N\SC=S | 24 |
| S=CCO/C=N\S | 33 |
| [O-]/C=N\[S+]1CC1S | 35 |
| C1N=S2SC2CO1 | 37 |
| [S-]C1COC=N[SH+]1 | 46 |

| isomer | energy |
|---|---|
| CCOC(=O)C1=CCCS1 | 0 |
| CCOC(=O)C1C=CCS1 | 3 |
| CCO/C(O)=C1/C=CCS1 | 24 |
| C[C@H]1O[C@@]1(O)C1=CCCS1 | 28 |
| C=C/C=C1\SC1(O)OCC | 48 |

| isomer | energy |
|---|---|
| FCC1=CNCC1F | 0 |
| C=C(F)C(C=N)CF | 12 |
| C[C@]1(F)N=C[C@H]1CF | 15 |
| C[C@]1(F)N=C[C@@H]1CF | 15 |